Calculated reactions (gas phase, no zero-point energy; relative to separate molecules; from a machine-learned potential, ±0.8 kcal/mol)

Start: C=CO.N#Cc1ccc(Cl)cc1
1. N=C(CC=O)c1ccc(Cl)cc1; Ea = 24.2 kcal/mol
2. N#CC1=C[C@@H]2C(Cl)=C[C@H]1C[C@H]2O; Ea = 35.5 kcal/mol
3. N#CC1=CC=C(Cl)CC1CC=O; Ea = 43.1 kcal/mol
4. N#C[C@@H]1C=CC(Cl)=C[C@H]1CC=O; Ea = 45.7 kcal/mol
5. N#CC1=CCC(Cl)(CC=O)C=C1; Ea = 48.7 kcal/mol
6. N#CC1=C[C@@H](CC=O)[C@H](Cl)C=C1; Ea = 48.9 kcal/mol
7. O[C@@H]1C[C@@H]2C=C(Cl)C=CC2=C=N1; Ea = 53.1 kcal/mol